Partners for COC(=O)CC(=O)OC(C)=O: lowest computed barriers found (electronic energies, gas phase; relative to separate molecules; machine-learned potential, ±0.04 eV)

barrier and reaction energy in eV
hydrogen bromide → COC(O)(Br)CC(=O)OC(C)=O   0.78   0.16
ammonia → COC(=O)CC(=O)OC(C)(N)O   1.34   -0.48
hydrogen cyanide → COC(=O)CC(=O)O/C=N\C(C)=O   1.61   -0.30
silane → COC(=O)CC(O[SiH3])OC(C)=O   1.70   -1.75
1,3-butadiene → COC1(CC(=O)OC(C)=O)CC=CCO1   1.75   -0.42